Calculated reactions, lowest barriers found (gas phase, electronic energies; relative to separate molecules; from a machine-learned potential, ±0.8 kcal/mol)

# C=C(Cl)C=N.C[C@@]12C[C@@H]1C2=S

| product | barrier (kcal/mol) | reaction energy (kcal/mol) |
|---|---|---|
| C=C(Cl)/C=[NH+]/C1(C)CC=C1[S-] | 8.2 | -11.4 |
| C[C@@]12CC1=C2S[C@@](C)(Cl)C=N | 51.8 | 10.7 |